Calculated relative energies of isomers, kcal/mol (electronic energies, gas phase; best shapes found; machine-learned potential, ±0.7 kcal/mol)

| isomer | energy |
|---|---|
| C=C=C/C(C)=N\C1(C)CS1 | 0.0 |
| C=C=CC1=[NH+]C(C)([S-])CC1 | 2.4 |
| C=C=CC(=C)NC1(C)CS1 | 3.6 |
| C=C=CC(=C)NC(=C)CS | 5.5 |

| isomer | energy |
|---|---|
| C[C@@]1(S)CS[C@@]1(C)Cl | 0.0 |
| CSC(C)(Cl)C(C)=S | 4.4 |
| C=C(S)C(C)(Cl)SC | 7.0 |